Calculated reaction path (electronic energies, gas phase; ±0.6 kcal/mol)

C/C=N/OC(C=O)CC → CC#N.CCC(O)C=O

Reactant (Å):
C 3.185 0.619 1.248
C 1.865 -0.067 1.275
N 1.161 -0.115 0.214
O -0.035 -0.811 0.449
C -0.858 -0.787 -0.713
C -1.380 -2.198 -0.890
O -2.386 -2.467 -1.497
C -1.968 0.240 -0.603
C -1.442 1.666 -0.574
H 3.982 -0.078 1.504
H 3.373 1.031 0.261
H 3.207 1.424 1.983
H 1.497 -0.525 2.190
H -0.219 -0.569 -1.574
H -0.751 -2.982 -0.433
H -2.641 0.088 -1.448
H -2.541 0.025 0.301
H -0.875 1.890 -1.478
H -0.781 1.823 0.277
H -2.261 2.379 -0.503

Transition state (Å), 55.1 kcal/mol above it:
C 2.985 0.589 2.044
C 2.189 0.218 0.834
N 2.406 0.298 -0.364
O 0.360 -0.600 -0.388
C -0.874 -0.819 -0.987
C -1.288 -2.267 -0.774
O -2.427 -2.633 -0.621
C -1.936 0.184 -0.566
C -1.522 1.613 -0.877
H 3.095 -0.284 2.682
H 3.962 0.968 1.763
H 2.441 1.349 2.602
H 1.094 -0.244 0.907
H -0.689 -0.724 -2.071
H -0.440 -2.975 -0.757
H -2.871 -0.074 -1.063
H -2.109 0.060 0.505
H -1.385 1.754 -1.950
H -0.580 1.856 -0.390
H -2.277 2.320 -0.539

Product (Å), at -35.1 kcal/mol:
C 4.166 1.463 1.143
C 2.970 1.038 0.422
N 2.017 0.705 -0.137
O -0.104 -1.329 0.074
C -1.297 -1.204 -0.670
C -1.968 -2.560 -0.606
O -3.048 -2.796 -1.088
C -2.230 -0.126 -0.134
C -1.658 1.274 -0.294
H 4.540 0.635 1.741
H 4.936 1.775 0.441
H 3.921 2.295 1.796
H 0.493 -0.602 -0.139
H -1.079 -1.001 -1.727
H -1.384 -3.327 -0.067
H -3.179 -0.215 -0.665
H -2.422 -0.343 0.919
H -1.460 1.490 -1.345
H -0.723 1.388 0.253
H -2.358 2.024 0.073

Bond lengths, start to saddle to product (Å; atoms in order): C2-H13 1.09, 1.19, 3.02; N3-O4 1.40, 2.23, 2.95; O4-H13 2.34, 1.53, 0.96